Lowest calculated barriers found (electronic energies, gas phase; products apart; machine-learned potential)

CCC(C)(Cl)OCCN
* C=C(CC)OCCN.Cl, reaction energy 0.85 ± 0.03 eV; activation energy 1.43 ± 0.03 eV
* CCC(C)=O.NCCCl, reaction energy 0.23 ± 0.03 eV; activation energy 2.87 ± 0.03 eV
* C=CN.CCC(C)(O)Cl, reaction energy 0.49 ± 0.03 eV; activation energy 2.99 ± 0.03 eV
* C=COC(C)(Cl)CC.N, reaction energy 0.64 ± 0.03 eV; activation energy 3.16 ± 0.03 eV
* C=C(Cl)CC.NCCO, reaction energy 0.93 ± 0.03 eV; activation energy 3.23 ± 0.03 eV

---

C=C1C[C@H]2O[C@@H]12
* C=C1CC1C=O, reaction energy -0.68 ± 0.01 eV; activation energy 1.91 ± 0.09 eV
* C=C1C=CC1O, reaction energy -0.62 ± 0.01 eV; activation energy 2.89 ± 0.01 eV
* C1=C2COC1C2, reaction energy 2.45 ± 0.01 eV; activation energy 3.13 ± 0.02 eV